Calculated relative energies of isomers, kcal/mol (gas phase, electronic energies; best shapes found; ±0.6 kcal/mol)

O=C1C[SiH2]CC(=S)C1  0.0
O=C1C=C(S)C[SiH2]C1  0.7
OC1=CC(=S)C[SiH2]C1  4.1
OC1=C[SiH2]CC(S)=C1  9.1
C[SiH2]CC(=S)C=C=O  14.1
OC1=C=C(S)C[SiH2]C1  40.7

C/C=C(/Cl)C(C)Cl  0.0
C[C@H]1[C@H](Cl)[C@]1(C)Cl  9.8
C[C@@H]1[C@@H](C)C1(Cl)Cl  10.7

C=C(C)[C@@H]1OC[C@H](CC)O1  0.0
CCC(C=O)OC=C(C)C  4.0
C=C(C)COC(C=O)CC  7.6

C=C(C)C(Cl)/C(S)=C\C(=O)O  0.0
CC(C)(CCl)OC(O)=C=C=S  30.6
CC(C)(O)C(Cl)C(S)=C=C=O  31.4
CC1(C)OC(O)=C=C(S)C1Cl  39.4
CC(C)(O)C(Cl)C(=S)C#CO  48.8

CCC(C)(F)C(=O)C=N  0.0
CCC(C)(F)/C=N\C=O  0.5
CC[C@@](C)(F)[C@@H]1NC1=O  16.3
CC[C@@](C)(F)[C@@H]1N=C1O  24.8

COc1cscc1O  0.0
COC1=CSCC1=O  3.0
[CH2-][OH+]c1cscc1O  91.0

C/N=C1\CC=CO1  0.0
CC1=NOC=CC1  23.8
C=C1CC=CON1  38.8
C=C1CCC2ON12  38.8
CC1=CC=C[OH+][N-]1  75.3

C=C[C@@H]1OC[C@@](O)(CF)S1  0.0
C=C[C@@H]1OC[C@](O)(CF)S1  0.7
O=C(CF)COC1CCS1  6.1
C=CC(S)OCC(=O)CF  10.7
F/C=C1\COC(S)CCO1  12.2

CC1=C(F)C(N)=NC1  0.0
Cc1c[nH]c(N)c1F  0.3
CC1=C(F)C(=N)NC1  2.6
CC1C=NC(N)=C1F  12.7
C/C(=C\F)CN=C=N  24.0

N#Cc1nc(N)oc1Cl  0.0
N#Cc1[nH]c(=N)oc1Cl  11.8
N#C/C(=N/C=N)C(=O)Cl  24.4